Computed reactions, easiest found (gas phase, electronic energies; products apart; closed-shell steps only)

From CC(=S)S[C@@H](CCO)[Si@@H](C)Cl

| product | barrier (eV) | reaction energy (eV) |
|---|---|---|
| CC(=S)OCC[C@H](S)[Si@@H](C)Cl | 2.08 ± 0.03 | -0.04 ± 0.03 |
| C[C@H]1S[C@@H](CCO)[Si@@](C)(Cl)S1 | 2.16 ± 0.03 | -1.29 ± 0.03 |
| C=C(S)S[C@@H](CCO)[Si@@H](C)Cl | 2.71 ± 0.03 | 0.64 ± 0.03 |
| C/[Si](Cl)=C/CCO.CC(=S)S | 2.81 ± 0.03 | 2.07 ± 0.03 |
| C=C=S.C[Si@@H](Cl)[C@@H](S)CCO | 3.10 ± 0.03 | 1.63 ± 0.03 |
| CC(=S)SC[C@@H](CO)[Si@@H](C)Cl | 3.68 ± 0.03 | 0.02 ± 0.03 |
| C=O.CC(=S)S[C@@H](C)[Si@@H](C)Cl | 4.17 ± 0.03 | 0.79 ± 0.03 |

From CS(=O)(=O)CC(=O)CC=O

| product | barrier (eV) | reaction energy (eV) |
|---|---|---|
| CS(=O)(=O)CC(=O)/C=C\O | 1.63 ± 0.03 | -0.22 ± 0.03 |
| CS1(=O)=CC(=O)CC(O)O1 | 1.82 ± 0.03 | 1.19 ± 0.03 |
| CS(=O)(O)=CC(=O)CC=O | 2.56 ± 0.03 | 1.53 ± 0.03 |
| CS(=O)(=O)CC(=O)/C=C/O | 2.61 ± 0.03 | 0.10 ± 0.03 |
| C=S1(=O)CC(O)(CC=O)O1 | 2.74 ± 0.03 | 2.35 ± 0.03 |
| C=S(C)(=O)O.O=C=CC=O | 2.83 ± 0.03 | 2.85 ± 0.03 |
| C=S(=O)(O)CC(=O)CC=O | 2.84 ± 0.03 | 2.00 ± 0.03 |

From C=NN[C@@H](C)B[C@H](C)C#N

| product | barrier (eV) | reaction energy (eV) |
|---|---|---|
| C=[NH+]N/C(C)=[BH-]/C(C)C#N | 1.99 ± 0.03 | 1.29 ± 0.03 |
| C=NNC(C)BC(C)=C=N | 3.37 ± 0.03 | 0.64 ± 0.03 |
| C=NNC(C)[B-]12[NH+]=C1C2C | 3.48 ± 0.03 | 1.43 ± 0.03 |
| [CH]NN[C@@H](C)B[C@H](C)C#N | 3.62 ± 0.03 | 1.83 ± 0.03 |

From C[Si](C)(C)CC(=O)CCCO

| product | barrier (eV) | reaction energy (eV) |
|---|---|---|
| C[Si](C)(C)CC1(O)CCCO1 | 1.69 ± 0.03 | -0.09 ± 0.03 |
| C[Si](C)(C)C/C(O)=C/CCO | 3.14 ± 0.03 | 0.44 ± 0.03 |
| C[Si](C)(C)C.O=C1CCCO1 | 3.15 ± 0.03 | -0.08 ± 0.03 |
| C=CCC(=O)C[Si](C)(C)C.O | 3.23 ± 0.03 | 0.58 ± 0.03 |
| C=CCO.C[Si](C)(C)CC=O | 3.65 ± 0.03 | 1.38 ± 0.03 |
| C.C[Si](C)=CC(=O)CCCO | 3.71 ± 0.03 | 1.96 ± 0.03 |
| C=O.CCC(=O)C[Si](C)(C)C | 4.16 ± 0.03 | 0.86 ± 0.03 |
| CCCOC(=O)C[Si](C)(C)C | 4.85 ± 0.09 | -0.54 ± 0.03 |

From O[C@H]1C[C@@](O)(Cl)C1

| product | barrier (eV) | reaction energy (eV) |
|---|---|---|
| Cl.O=C1CC(O)C1 | 1.51 ± 0.02 | 0.35 ± 0.02 |
| Cl.OC1=CC(O)C1 | 1.61 ± 0.02 | 0.92 ± 0.02 |
| CC(O)CC(=O)Cl | 3.36 ± 0.02 | -0.98 ± 0.02 |
| CC(O)(Cl)CC=O | 3.39 ± 0.02 | -0.71 ± 0.02 |

From C/C(N)=C(\O)C(C)ON

| product | barrier (eV) | reaction energy (eV) |
|---|---|---|
| C/C=C(\O)C(C)=N.NO | 1.69 ± 0.03 | 0.15 ± 0.03 |
| C/C=C(\O)C(C)=N.[NH3+][O-] | 1.74 ± 0.03 | 1.22 ± 0.03 |
| C.CC(=N)/C(O)=C\ON | 3.29 ± 0.03 | 0.83 ± 0.03 |

From C=C(C)[C@@H](C)[C@H]1C=C(C)C1

| product | barrier (eV) | reaction energy (eV) |
|---|---|---|
| C=C(C)/C=C/C(C)C(=C)C | 1.57 ± 0.02 | -0.42 ± 0.02 |
| C/C=C(/C)CC1(C)C=CC1 | 1.87 ± 0.02 | 0.13 ± 0.02 |
| C=CC(=C)C.CC1C=CC1 | 2.71 ± 0.02 | 1.11 ± 0.02 |

From CC(=O)NCC(=O)Cc1ccc(C#N)cc1

| product | barrier (eV) | reaction energy (eV) |
|---|---|---|
| C.N#Cc1ccc(CC(=O)CN=C=O)cc1 | 3.84 ± 0.05 | 0.75 ± 0.05 |